Calculated relative energies of isomers, kcal/mol (electronic energies, gas phase; best shapes found; from a machine-learned potential, ±0.6 kcal/mol)

C[C@@H]1CN=C[C@]1(C)C=O < C[C@@H]1C=N[C@@H]2[C@@H](O)[C@]12C < CC1=CN2[C@@H]([C@H]2O)[C@H]1C < CC1=CN2[C@@H]([C@@H]1O)[C@@H]2C < C[C@@H]1[C@H]2N=C[C@]1(C)[C@H]2O
0.0, 16.1, 20.7, 21.6, 29.5

C#CC1=P(C)(N)OCC1 < C#C/C(=C\CO)P(C)N < C#CC1(P(C)N)CCO1
0.0, 13.0, 24.9